Reactions found by calculation (electronic energies, gas phase; reactants and products apart)

reactant: N#CC([CH2:3][CH2:2][CH3:1])=[S:4]
product: N#CC(=[CH2:3])[SH:4].[CH2:1]=[CH2:2]
bonds: broken C1–H5, C2–C3; formed S4–H5
barrier: 203 ± 2 kJ/mol
reaction energy: 119 ± 2 kJ/mol

reactant: CC[CH2:1]C(C#N)=[S:2]
product: CC/[CH:1]=C(\C#N)[SH:2]
bonds: broken C1–H3; formed S2–H3
barrier: 247 ± 2 kJ/mol
reaction energy: -5 ± 2 kJ/mol

reactant: C[CH2:1][CH2:2][C:3](=S)C#[N:4]
product: C[CH:1]=[CH2:2].S=[C:3]=C=[NH:4]
bonds: broken C1–H5, C2–C3; formed N4–H5
barrier: 314 ± 2 kJ/mol
reaction energy: 264 ± 9 kJ/mol

reactant: N#C[C:2](CC[CH3:1])=[S:3]
product: N#C[C:2]1([SH:3])CC[CH2:1]1
bonds: broken C1–H4; formed C1–C2, S3–H4
barrier: 318 ± 2 kJ/mol
reaction energy: 23 ± 2 kJ/mol

reactant: S=C(CC[CH3:1])[C:2]#[N:3]
product: S=C1CC[CH2:1][C:2]1=[NH:3]
bonds: broken C1–H4; formed C1–C2, N3–H4
barrier: 334 ± 9 kJ/mol
reaction energy: -23 ± 2 kJ/mol

reactant: C[CH2:1]CC(=S)[C:2]#[N:3]
product: C[CH:1]1CC(=S)[C:2]1=[NH:3]
bonds: broken C1–H4; formed C1–C2, N3–H4
barrier: 343 ± 9 kJ/mol
reaction energy: 62 ± 2 kJ/mol

---

reactant: CCC1(Cl)C(=[O:1])/C1=C\[OH:2]
product: CCC1(Cl)C(C=[O:2])=C1[OH:1]
bonds: broken O2–H3; formed O1–H3
barrier: 83 ± 3 kJ/mol
reaction energy: 6 ± 3 kJ/mol

reactant: CCC1(Cl)C(=O)/[C:1]1=C\[OH:2]
product: CC[C@@]1(Cl)C(=O)[C@H:1]1C=[O:2]
bonds: broken O2–H3; formed C1–H3
barrier: 211 ± 3 kJ/mol
reaction energy: -40 ± 3 kJ/mol

reactant: O=C1/C(=[CH:4]\O)[C:3]1(Cl)[CH2:2][CH3:1]
product: O=C1C([CH2:4]O)=[C:3]1Cl.[CH2:1]=[CH2:2]
bonds: broken C1–H5, C2–C3; formed C4–H5
barrier: 271 ± 3 kJ/mol
reaction energy: 120 ± 3 kJ/mol

---

reactant: C=C1[NH:1][C:2]1(N)[SH:3]
product: C=C([NH2:1])[C:2](N)=[S:3]
bonds: broken N1–C2, S3–H4; formed N1–H4
barrier: 60 ± 2 kJ/mol
reaction energy: -189 ± 2 kJ/mol

reactant: C=C1[NH:1][C:2]1(N)S
product: C=C([NH-:1])[C:2](=[NH2+])S
bonds: broken N1–C2
barrier: 64 ± 2 kJ/mol
reaction energy: 2 ± 2 kJ/mol

reactant: C=C1[NH:1][C:2]1(S)[NH2:3]
product: C=C([NH2:1])[C:2](S)=[NH:3]
bonds: broken N1–C2, N3–H4; formed N1–H4
barrier: 64 ± 2 kJ/mol
reaction energy: -142 ± 2 kJ/mol

reactant: C=C1N[C:1]1([NH2:2])[SH:3]
product: C=C1N[C:1]1=[NH:2].[SH2:3]
bonds: broken C1–S3, N2–H4; formed S3–H4
barrier: 239 ± 2 kJ/mol
reaction energy: 94 ± 2 kJ/mol

---

reactant: CO[C:1]1([Cl:2])C/C1=C/[OH:3]
product: CO[C:1]1=C(C=[O:3])C1.[ClH:2]
bonds: broken C1–Cl2, O3–H4; formed Cl2–H4
barrier: 105 ± 2 kJ/mol
reaction energy: 82 ± 2 kJ/mol

reactant: O/[CH:4]=C1/C[C:3]1(Cl)[O:2][CH3:1]
product: O[CH2:4]C1=[C:3](Cl)C1.[CH2:1]=[O:2]
bonds: broken C1–H5, O2–C3; formed C4–H5
barrier: 289 ± 2 kJ/mol
reaction energy: 129 ± 2 kJ/mol

---

reactant: CC(C1=CN1)=[S:1].CN1C[S:2][S:3]1
product: C/C(=C1C=[NH+]/1)[S:1][S:2]CN(C)[S-:3]
bonds: broken S2–S3; formed S1–S2
barrier: 20 ± 9 kJ/mol
reaction energy: -57 ± 9 kJ/mol

reactant: CC(=S)C1=C[NH:1]1.CN1C[S:2][S:3]1
product: CC(=S)C1=C[NH+:1]1[S:3]N(C)C[S-:2]
bonds: broken S2–S3; formed N1–S3
barrier: 93 ± 9 kJ/mol
reaction energy: 90 ± 9 kJ/mol

---

reactant: CCCSC[SH:1].C[O:2][C:3](=N)Cl
product: CCCSC[S:1][C:3](=N)Cl.C[OH:2]
bonds: broken S1–H4, O2–C3; formed S1–C3, H4–O2
barrier: 226 ± 3 kJ/mol
reaction energy: 15 ± 3 kJ/mol

---

reactant: C=CC(=C)/C(=C/[CH3:1])N=[O:2]
product: C=CC(=C)/C(C=[CH2:1])=N/[OH:2]
bonds: broken C1–H3; formed O2–H3
barrier: 104 ± 3 kJ/mol
reaction energy: -47 ± 3 kJ/mol

---

reactant: CCC#CC(CO[CH:2]=[CH2:1])[OH:3]
product: CCC#C[C@@H]1CO[C@@H:2]([CH3:1])[O:3]1
bonds: broken O3–H4; formed C1–H4, C2–O3
barrier: 219 ± 2 kJ/mol
reaction energy: -61 ± 2 kJ/mol

reactant: CCC#CC(CO[CH:2]=[CH2:1])[OH:3]
product: CCC#C[C@@H]1CO[C@H:2]([CH3:1])[O:3]1
bonds: broken O3–H4; formed C1–H4, C2–O3
barrier: 221 ± 2 kJ/mol
reaction energy: -58 ± 2 kJ/mol

reactant: C=COC[CH:1]([OH:2])[C:3]#CCC
product: C=COC[CH:1]=[O:2].CCC#[CH:3]
bonds: broken C1–C3, O2–H4; formed C3–H4
barrier: 366 ± 2 kJ/mol
reaction energy: 75 ± 2 kJ/mol